Computed barriers and reaction energies (gas phase, no zero-point energy; products apart)

reactant: O=S(O)([O:2][CH2:1][NH2:4])=[O:3]
product: O=S(O)(=[O:2])[OH:3].[CH2:1]=[NH:4]
bonds: broken C1-O2, N4-H5; formed O3-H5
reaction energy: 0.95 ± 0.02 eV
barrier: 0.67 ± 0.02 eV

reactant: NC[O:1]S(=O)(=O)[OH:2]
product: NC[OH+:1]S(=O)([O-])=[O:2]
bonds: broken O2-H3; formed O1-H3
reaction energy: 0.73 ± 0.02 eV
barrier: 1.71 ± 0.02 eV

reactant: N[CH2:1]O[S:2](=O)(O)=[O:3]
product: N[CH:1]1O[S:2]1(=O)(O)[OH:3]
bonds: broken C1-H4; formed C1-S2, O3-H4
reaction energy: 2.65 ± 0.08 eV
barrier: 3.49 ± 0.02 eV

reactant: O=S(=O)([O:1]CC1CCC1)[OH:2]
product: O=S([O-])([OH+:1]CC1CCC1)=[O:2]
bonds: broken O2-H3; formed O1-H3
reaction energy: 0.65 ± 0.03 eV
barrier: 1.62 ± 0.03 eV

reactant: O=S(O)([O:2][CH2:1][CH:4]1CCC1)=[O:3]
product: C1C[C:4](=[CH2:1])C1.O=S(O)(=[O:2])[OH:3]
bonds: broken C1-O2, C4-H5; formed O3-H5
reaction energy: 0.78 ± 0.03 eV
barrier: 1.94 ± 0.03 eV